Easiest computed reactions found for CC(=O)OCN(C)C, by partner (gas phase, electronic energies; relative to separate molecules; closed-shell steps only; ±0.03 eV)

- acetic acid → C=C(OCN(C)C)OC(C)(O)O (barrier 2.07 eV, reaction energy 1.41 eV)
- hydrogen cyanide → CC(=O)O/C=N\CN(C)C (barrier 1.42 eV, reaction energy -0.25 eV)
- methyl vinyl ether → C=C(OCCOC)OCN(C)C (barrier 2.71 eV, reaction energy 0.80 eV)
- hydrogen sulfide → CN(C)COC(C)(O)S (barrier 1.77 eV, reaction energy 0.45 eV)
- phosphine → CN(C)COC(C)(O)P (barrier 2.52 eV, reaction energy 0.22 eV)
- vinyl alcohol → CN(C)COC(C)(O)CC=O (barrier 1.21 eV, reaction energy -0.09 eV)